Calculated reactions, lowest barriers found (gas phase, no zero-point energy; products apart; closed-shell steps only; from a machine-learned potential, ±0.6 kcal/mol)

Reactions of ONC1=CCOC1/C=C/Cl
1. ON[C@]12C=CO[C@H]1[C@H]2CCl; barrier 48.7 kcal/mol, ΔE 3.8 kcal/mol
2. C=CCl.ONc1ccoc1; barrier 54.9 kcal/mol, ΔE 8.4 kcal/mol
3. C=C[C@]1(NO)O[C@@H]1/C=C/Cl; barrier 57.4 kcal/mol, ΔE 16.2 kcal/mol  ([1,3] shift of a group)
4. O/N=C1/CCOC1/C=C/Cl; barrier 64.1 kcal/mol, ΔE -13.8 kcal/mol  ([1,3] hydrogen shift)

---

Reactions of BCC(=S)C(C)N
1. C/C(N)=C1/C[BH2-][SH+]1; barrier 57.8 kcal/mol, ΔE -3.2 kcal/mol
2. [NH3+]C1C[BH2-]CC1=S; barrier 61.0 kcal/mol, ΔE 7.5 kcal/mol
3. BC[C@]1(S)C[C@H]1N; barrier 66.1 kcal/mol, ΔE 14.2 kcal/mol

---

Reactions of CCONC(C)N
1. CC(=N)N.CCO; barrier 63.0 kcal/mol, ΔE -30.5 kcal/mol  (loss of ethanol)
2. C=C.CC(N)NO; barrier 68.0 kcal/mol, ΔE 20.3 kcal/mol  (loss of ethylene)

---

Reactions of C#CC[C@H]1O[C@]1(C)ON
1. C=C=CC(C)(C=O)ON; barrier 51.6 kcal/mol, ΔE -15.2 kcal/mol
2. C#CCC(=O)C(C)ON; barrier 52.2 kcal/mol, ΔE -16.8 kcal/mol
3. C#CCC(ON)C(C)=O; barrier 59.4 kcal/mol, ΔE -18.3 kcal/mol
4. C#C/C=C/C(C)(O)ON; barrier 61.0 kcal/mol, ΔE -15.9 kcal/mol
5. C#CC[C@@H](O)[C@]1(C)NO1; barrier 61.3 kcal/mol, ΔE -9.8 kcal/mol